Lowest calculated barriers found (gas phase, electronic energies; reactants and products apart; closed-shell steps only)

Reactant: C/N=C(O)\N=C(\C=N)ON
Product: CNC(=O)/N=C(/C=N)ON
Barrier: 1.37 ± 0.03 eV
Reaction energy: -0.78 ± 0.03 eV

Reactant: C/N=C(O)\N=C(\C=N)ON
Product: C=N/C(O)=N\C(C=N)ON
Barrier: 1.69 ± 0.03 eV
Reaction energy: +0.46 ± 0.03 eV

* * *

Reactant: C=C/N=C\C(C)=C\C
Product: CC1=CN=CCC1C
Barrier: 2.10 ± 0.09 eV
Reaction energy: -1.00 ± 0.02 eV

Reactant: C=C/N=C\C(C)=C\C
Product: CC1=CN2C[C@H]2[C@H]1C
Barrier: 3.49 ± 0.02 eV
Reaction energy: -0.11 ± 0.02 eV

* * *

Reactant: CN1CC[SiH2]/C1=N\O
Product: CN(C#N)CC[SiH2]O
Barrier: 1.16 ± 0.02 eV
Reaction energy: -2.35 ± 0.02 eV

Reactant: CN1CC[SiH2]/C1=N\O
Product: CN1CC[SiH2]/C1=[NH+]\[O-]
Barrier: 2.42 ± 0.02 eV
Reaction energy: +0.65 ± 0.02 eV

Reactant: CN1CC[SiH2]/C1=N\O
Product: CN(C#[N+][O-])CC[SiH3]
Barrier: 2.91 ± 0.02 eV
Reaction energy: +1.98 ± 0.02 eV

Reactant: CN1CC[SiH2]/C1=N\O
Product: CN1CC[SiH2]C1N=O
Barrier: 3.13 ± 0.02 eV
Reaction energy: +1.00 ± 0.02 eV

* * *

Reactant: BC=C=C(C)OC(C)C
Product: B/C=C/C(C)=O.C=CC
Barrier: 1.98 ± 0.03 eV
Reaction energy: -0.14 ± 0.03 eV

Reactant: BC=C=C(C)OC(C)C
Product: B/C=C(\C(C)=O)C(C)C
Barrier: 2.79 ± 0.03 eV
Reaction energy: -1.19 ± 0.03 eV

Reactant: BC=C=C(C)OC(C)C
Product: BC=C=C(C)O.C=CC
Barrier: 2.92 ± 0.03 eV
Reaction energy: +0.87 ± 0.03 eV

* * *

Reactant: OC#CCC1CNC1
Product: O=C=CCC1CNC1
Barrier: 2.66 ± 0.02 eV
Reaction energy: -1.29 ± 0.02 eV

* * *

Reactant: FC(F)(Cl)CBr.O=C1C/C1=C/Cl
Product: OC1=C([C@H](Cl)[C@@H](Br)C(F)(F)Cl)C1
Barrier: 2.80 ± 0.04 eV
Reaction energy: -0.42 ± 0.04 eV

* * *

Reactant: C=CCC=C=O.CC#CN(C)P
Product: C=CCC(C=O)PN(C)C#CC
Barrier: 1.49 ± 0.04 eV
Reaction energy: -1.30 ± 0.04 eV

* * *

Reactant: C=C(C)CC(=O)OC(=O)O
Product: C=C(C)CC(=O)O.O=C=O
Barrier: 0.37 ± 0.02 eV
Reaction energy: -0.53 ± 0.02 eV

Reactant: C=C(C)CC(=O)OC(=O)O
Product: C=C(C)C=C=O.O=C(O)O
Barrier: 1.72 ± 0.02 eV
Reaction energy: +1.04 ± 0.02 eV

Reactant: C=C(C)CC(=O)OC(=O)O
Product: C=C1CC(O)(OC(=O)O)C1
Barrier: 3.28 ± 0.02 eV
Reaction energy: +0.85 ± 0.02 eV

Reactant: C=C(C)CC(=O)OC(=O)O
Product: CC1=CC(=O)OC(O)OC1
Barrier: 3.34 ± 0.02 eV
Reaction energy: +0.80 ± 0.02 eV